Isomers, calculated energies in kcal/mol (electronic energies, gas phase; best shapes found; from a machine-learned potential)

CCC(=O)C(N)(CO)N1CS1  0
C[C@@H]1OC[C@@](N)(N2CS2)[C@H]1O  2 ± 1
C/C=C(\O)C(N)(CO)N1CS1  7 ± 1

C=C(N)C1=C(Br)CC(C)=CN1  0
C=C(N)C1=NC[C@@]2(C)C[C@@]12Br  6 ± 1
CC(=[NH2+])C1=C(Br)CC(C)=C[N-]1  21 ± 2
C=C(N)[C-]1[NH+]=C[C@@]2(C)C[C@@]12Br  33 ± 1

Cc1ncccc1O  0
Cc1[nH+]cccc1[O-]  13 ± 1
CC1=NCC=CC1=O  17 ± 1
C=C1C(=O)CC2CN12  42 ± 1
CC1=[N+]=CCC=C1[O-]  56 ± 2
CC1=NCC=C=C1O  70 ± 1

S=C/N=C1/C=CS1  0
S=CC=C=NC=S  4 ± 1
C1=CC12N=CSS2  10 ± 1

C[SiH](C=N)C=N  0
N=CC[SiH2]C=N  3 ± 1
N=C[Si@@H]1C[C@H]1N  21 ± 1
CC(N)[SiH]=C=N  30 ± 1
N=C[Si-]1CC1[NH3+]  51 ± 1

C[C@@H]1NCO[C@@]12CSC2=O  0
C=N[C@@H](C)[C@@]1(O)CSC1=O  7 ± 1
C[C@@H]1NCO[C@@]1(C=O)C=S  18 ± 1

C[C@@H]1CC[C@@H](CO)[C@H]1[SiH](C)C  0
CC[C@H]1CO[C@@H](C)[C@@H]1[SiH](C)C  1 ± 1
C[C@@H]1[C@@H](C)[C@H]([SiH](C)C)[C@@H]1CO  16 ± 1
C=C[C@@H]([C@@H](CC)CO)[SiH](C)C  17 ± 1

CC(F)C(=N)CN  0
CC(F)/C(N)=C\N  3 ± 1
C/C(F)=C(\N)CN  5 ± 1
C[C@@H]1N[C@]1(F)CN  17 ± 1

CC1(C)COB(O)O1  0
CC1COB(O)OC1  3 ± 1
CC(C)=COB(O)O  6 ± 1
C=C(CC)OB(O)O  8 ± 1
C=C(C)COB(O)O  12 ± 1
C=C(CO)CB(O)O  38 ± 1

CN/C(C)=C(\O)C=O  0
CN[C@@]1(C)O[C@@H]1C=O  24 ± 1
CNC1(C)OC=C1O  36 ± 1